Lowest calculated barriers found (gas phase, no zero-point energy; reactants and products apart; machine-learned potential)

Reactant: CC/C(=C/CO)C1NS1
Product: CCC(/C=[NH+]\[S-])=C/CO
Barrier: 29.8 ± 2.1 kcal/mol
Reaction energy: -1.3 ± 0.6 kcal/mol

Reactant: CC/C(=C/CO)C1NS1
Product: CCC1=CCOSC1N
Barrier: 53.7 ± 2.1 kcal/mol
Reaction energy: -15.7 ± 0.7 kcal/mol

Reactant: CC/C(=C/CO)C1NS1
Product: CCC(/C=C/O)=C\SN
Barrier: 72.0 ± 0.6 kcal/mol
Reaction energy: -13.5 ± 0.6 kcal/mol

Reactant: C#Cc1nnn(O)c1C.CC(C=O)CS
Product: C/C(=C\O/C=C/c1nnn(O)c1C)CS
Barrier: 42.5 ± 1.1 kcal/mol
Reaction energy: -23.6 ± 1.1 kcal/mol

Reactant: CCNSCNC
Product: C=NC.CCNS
Barrier: 45.5 ± 0.5 kcal/mol
Reaction energy: +21.8 ± 0.5 kcal/mol

Reactant: CCNSCNC
Product: CC[NH+]([S-])CNC
Barrier: 51.6 ± 0.5 kcal/mol
Reaction energy: +11.8 ± 0.5 kcal/mol

Reactant: CCNSCNC
Product: CCNCSNC
Barrier: 81.5 ± 0.8 kcal/mol
Reaction energy: +3.6 ± 0.5 kcal/mol

Reactant: CCNSCNC
Product: CC=N.CNCS
Barrier: 84.9 ± 0.6 kcal/mol
Reaction energy: +8.2 ± 0.5 kcal/mol